Easiest reactions found, calculated (gas phase, no zero-point energy; reactants and products apart; machine-learned potential, ±2 kJ/mol)

reaction, barrier, reaction energy (kJ/mol)
C=C=O.[NH2+]=C=C=[Si-]F >> C#CN.[O+]#C/C=[Si-]/F  80  -3
C=C=O.[NH2+]=C=C=[Si-]F >> C#CO/C(C=[NH2+])=[Si-]\F  180  36